Addition: 15 computed examples (electronic energies, gas phase; relative to separate molecules; closed-shell steps only; ±0.6 kcal/mol)

(barrier, reaction energy; kcal/mol)
Cl.c1csc(C2CO2)c1 | Cl[C@]1([C@H]2CO2)CC=CS1 | 36 | 5
C=C(C)C1CO1.N | C[C@H](CN)[C@H]1CO1 | 54 | -13
C=CN(C)C.CSC1CO1 | CS[C@]1([C@H](C)N(C)C)CO1 | 60 | -22
C=C(C)C1CO1.C=CC(=C)C | C=CC(C)(C)CC(=C)C1CO1 | 38 | -18
Clc1ccc(C2CO2)cc1.O | O[C@H]1CC(Cl)=CC=C1[C@H]1CO1 | 71 | 19
BO.c1ccc(OC2CO2)cc1 | OBC1(OC2CO2)C=CCC=C1 | 53 | 2
CC(=N)C(C)P.COC=C(O)O | CO[C@H](C(=O)O)[C@](C)(N)[C@H](C)P | 5 | -40
C=C(C)C1CO1.c1ccncc1 | C=C(C[C@H]1C=CN=CC1)[C@@H]1CO1 | 52 | 9
BrC1=NOCC1.O=C=CCl | O[C][C@H](Cl)[C@H]1CON=C1Br | 75 | 19
C=COC.NC(=O)C1CO1 | C=C(OC)[C@](N)(O)[C@@H]1CO1 | 78 | 0
CC1CO1.c1c[nH]cn1 | C1=N[C@H](C[C@@H]2CO2)NC1 | 73 | 5
Cl.c1csc(C2CO2)c1 | Cl[C@H]1C=C[C@H]([C@@H]2CO2)S1 | 38 | 3
CCO.O=C(O)C1CO1 | CCOC(O)(O)C1CO1 | 38 | -4
C#[N+][O-].OCCC1CO1 | O/N=C\OCCC1CO1 | 29 | -26
C=CO.c1ccc(C2CO2)cc1 | C=CO[C@H]1C=CC=C[C@@H]1[C@@H]1CO1 | 69 | 22